Hydrogen transfer between molecules, calculated reaction energy (electronic energies, gas phase; relative to the pair in contact; products in contact; from a machine-learned potential, ±0.8 kcal/mol)

reaction energy in kcal/mol
C=[N+]([O-])[O-].O=C(Cl)CC(F)F>>C=[N+]([O-])O.[O-]/C(Cl)=C\C(F)F  0.5
C=[N+]([O-])[O-].CS/C=C\C#N>>CS/C=[C-]\C#N.C[N+](=O)[O-]  20.8
C=[N+]([O-])[O-].O=C(Cl)CC(F)F>>C[N+](=O)[O-].[O-]/C(Cl)=C/C(F)F  -7.3
C=[N+]([O-])[O-].CSC(=O)CS>>C=[N+]([O-])O.CSC(=O)C[S-]  -1.4
C=[N+]([O-])[O-].O=C(Cl)CC(F)F>>C[N+](=O)[O-].O=C(Cl)C[C-](F)F  30.1